Substituent effects on [R]CC(=O)Cl with hydrogen cyanide (addition), computed (gas phase, no zero-point energy; relative to separate molecules; closed-shell steps only; lowest routes found; ±2 kJ/mol)

R = mercapto: C#N.O=C(Cl)CS → [C-]#[N+]C(O)(Cl)CS

barrier, reaction energy (kJ/mol)
- mercapto  243  48
- ethyl  259  57
- vinyl  260  54
- cyclobutyl  260  57
- fluoro  261  54
- bromo  262  53
- 2-hydroxyethyl  263  54
- trifluoromethyl  271  62
- trifluoromethoxy  274  55